Easiest reactions found, calculated (electronic energies, gas phase; from a machine-learned potential, ±2 kJ/mol)

C=C[C@]1(C)N[C@@]1(C)N
* C=CC(C)(N)C(C)=N, activation energy 182 kJ/mol; reaction energy -54 kJ/mol